[1,3] hydrogen shift, calculated barrier and reaction energy (electronic energies, gas phase; closed-shell steps only; from a machine-learned potential, ±0.6 kcal/mol)

barrier, reaction energy in kcal/mol
CC(N)(S)C(=O)Cl>>CC([NH3+])([S-])C(=O)Cl  30  19
C[C@@]1(F)CO[C@H](S)N=N1>>C[C@@]1(F)CO[C@H]([S-])[NH+]=N1  32  24
CCCC(=S)CON>>CCC/C(S)=C\ON  54  -1
CCC(S)(Br)OCC(C)=S>>C=C(S)COC(S)(Br)CC  61  4
C=CCC=C=COCC>>C=C/C=C/C=C/OCC  66  -24
O=CCSC1(O)CO1>>O/C=C/SC1(O)CO1  66  7
C/C=N/C(NO)OCN>>C=CNC(NO)OCN  71  3
CN(P)CC(N)Cl>>CN(P)[CH-]C([NH3+])Cl  74  69
CC(F)C(=O)CCO>>C/C(F)=C(\O)CCO  74  11
CC(=O)OC1(Cl)COC1>>C=C(O)OC1(Cl)COC1  76  27